[4+2] cycloaddition, calculated (gas phase, no zero-point energy; relative to separate molecules; closed-shell steps only; machine-learned potential)

(reaction energy, barrier; kcal/mol)
C#CC(O)CCl.FC1=CCC=C1>>O[C@@H](CCl)C1=C[C@@H]2C=C(F)[C@H]1C2  -34.5 ± 0.8  19.4 ± 0.8
C#CC(O)CCl.FC1=CCC=C1>>O[C@@H](CCl)C1=C[C@@H]2C[C@H]1C=C2F  -34.3 ± 0.8  20.7 ± 0.8
C/C=C/N=S.C=C(CS)OC>>CO[C@@]1(CS)C[C@@H](C)C=NS1  -52.4 ± 2.1  10.6 ± 2.2
CC1(Cl)C=C1N.O=C1C=NP1>>C[C@@]1(Cl)[C@H]2OC3=CN(P3)[C@]21N  63.5 ± 0.8  78.0 ± 0.8
CC1=CC(=O)O1.S=C1NC1=S>>C[C@@]12OC(=O)[C@@H]1SC1=C(N1)S2  -5.9 ± 0.8  26.9 ± 0.9
C=C(C)C#CS.CC(CF)N=S>>CC1=C=C(S)SN(C(C)CF)C1  -27.2 ± 2.2  11.2 ± 2.2
C=C=C=C.CC(=N)CCl>>CC1(CCl)CC#CCN1  -3.6 ± 0.8  26.0 ± 0.7
C=C(F)C=N.O/C=C(/Cl)C=S>>N=C[C@@]1(F)CSC=C(Cl)[C@@H]1O  -30.7 ± 0.8  26.8 ± 0.8
FC1N=CNO1.O=C1SNC1=S>>F[C@@H]1ON[C@@H]2OC3=C(NS3)SN12  21.4 ± 0.8  34.7 ± 0.9
C#C/N=C(/C)F.CC1C=NO1>>C[C@@H]1ON2[C@@H]1C=C=N[C@]2(C)F  -16.9 ± 0.8  16.9 ± 0.8
C#CC(=C)C=O.C=C1C(C)N1O>>C[C@@H]1N(O)[C@@]12C=C=C(C=O)CC2  -32.6 ± 0.8  25.7 ± 0.9
C=C(F)C=N.O/C=C(/Cl)C=S>>O/C=C(/Cl)C1CC(F)=CNS1  -12.6 ± 0.8  32.0 ± 0.8